Calculated reaction energies (gas phase, no zero-point energy; products apart; closed-shell steps only; from a machine-learned potential, ±2 kJ/mol)

reactant: CC1CC=C[SiH2]C1
product: C=CC[SiH2]CC=C
reaction energy: 89 kJ/mol

reactant: CC1CC=C[SiH2]C1
product: C=CC.C=CC=[SiH2]
reaction energy: 281 kJ/mol

reactant: CC1CC=C[SiH2]C1
product: C[C@H]1C[C@@H]2C[Si@@H]2C1
reaction energy: 78 kJ/mol

reactant: CC1CC=C[SiH2]C1
product: C=CC[SiH2]/C=C/C
reaction energy: 81 kJ/mol

reactant: CC1CC=C[SiH2]C1
product: C1C[C@H]2C[C@@H]1C[SiH2]2
reaction energy: -23 kJ/mol

reactant: CC1CC=C[SiH2]C1
product: C#C[SiH2]CC(C)C
reaction energy: 107 kJ/mol

reactant: CC1CC=C[SiH2]C1
product: C=C1CC(C)C[SiH2]1
reaction energy: 24 kJ/mol

* * *

reactant: C#CC(N)(/C(C)=C\N)N(C)C
product: C=C=C(N)/C(C)=C\N.C=NC
reaction energy: 34 kJ/mol

reactant: C#CC(N)(/C(C)=C\N)N(C)C
product: C=C1[C@](C)(C=N)[C@]1(N)N(C)C
reaction energy: -10 kJ/mol

reactant: C#CC(N)(/C(C)=C\N)N(C)C
product: C#C/C(N)=C(/C)CN.C=NC
reaction energy: 62 kJ/mol